Isomers by computed energy, kcal/mol (gas phase, electronic energies; best shapes found; ±0.5 kcal/mol)

| isomer | energy |
|---|---|
| CC1[SiH2]N=CN1O | 0.0 |
| C=C[SiH2]/N=C/NO | 9.0 |
| C=C[SiH2]/N=C\NO | 13.0 |
| CC1[SiH2]N1/C=N\O | 26.3 |
| CC1N=C[N-][OH+][SiH2]1 | 36.0 |
| C[C@H]1N2[C@H](NO)[Si@@H]12 | 52.0 |
| CC1[SiH2]N1[C]NO | 60.9 |

| isomer | energy |
|---|---|
| O=C=NCC[SiH3] | 0.0 |
| O=CC1CN[SiH2]1 | 2.5 |
| O=C1NCC1[SiH3] | 7.0 |
| O=C=CCN[SiH3] | 12.3 |
| NCC([SiH3])=C=O | 15.8 |
| OC1=NCC1[SiH3] | 23.0 |
| O=CNCC=[SiH2] | 29.0 |
| OC1=C([SiH3])CN1 | 33.2 |
| C=[NH+]/C([O-])=C\[SiH3] | 38.2 |

| isomer | energy |
|---|---|
| BCO/C(C)=N/C=C | 0.0 |
| BCOC1=NC(C)C1 | 4.9 |
| BCOC(=C)/N=C/C | 7.1 |
| BCOC(=C)NC=C | 11.1 |

| isomer | energy |
|---|---|
| O=C(O)[C@H]1C(=O)N[C@H]1Cl | 0.0 |
| N=CC(C(=O)O)C(=O)Cl | 3.3 |
| O=C=NC(Cl)C=C(O)O | 14.1 |
| O=C1NC(Cl)C1=C(O)O | 15.8 |

| isomer | energy |
|---|---|
| CC(C)CC1NC(=O)OB1O | 0.0 |
| CC(C)[C@H]1C(=O)N[C@H]1B(O)O | 17.0 |
| CC(C)[C@@H]1[C@H](B(O)O)N1C=O | 37.3 |

| isomer | energy |
|---|---|
| CC(N=C=O)c1ccco1 | 0.0 |
| O=C1CC(c2ccco2)N1 | 8.0 |
| N=C(CC=O)c1ccco1 | 15.6 |
| OC1=NC(c2ccco2)C1 | 23.3 |
| NC(C=C=O)c1ccco1 | 24.6 |
| C=C([O-])/[NH+]=C/c1ccco1 | 35.7 |
| C=C1NC=C2OC=CC2O1 | 40.6 |